Isomers by computed energy, kcal/mol (gas phase, electronic energies; best shapes found; machine-learned potential)

CC(=O)C1=C(Br)SC1(C)Cl  0.0
CC1=C(C(=S)Br)C(C)(Cl)O1  10.2 ± 0.7
C=C1OC(C)(Cl)/C1=C(\S)Br  20.0 ± 0.7

C/C=N/COC(C)=O  0.0
C=NC(C)OC(C)=O  1.2 ± 0.6
C=CNCOC(C)=O  1.3 ± 0.6
C=C1OCNC(C)O1  17.1 ± 0.6
C=C(O)OC/N=C/C  27.8 ± 0.6

CC1=[O+]CC=CO1  0.0
C=C/C=[O+]\C(C)=O  11.4 ± 0.3
C=C=COC(C)=[OH+]  27.1 ± 0.3

C=C(C)C#CC(=C)S  0.0
C=CCC#CC(C)=S  1.0 ± 0.6
C=C1C/C1=C\C(C)=S  9.3 ± 0.6
C=C1CC1=C=C(C)S  28.2 ± 0.6
CC#CC1=C(CS)C1  30.2 ± 0.6
C=C1CC1C1=C(C)S1  32.0 ± 0.6

FC(F)/C=N\CCc1ccccc1  0.0
FC(F)[C@@H]1NCC=C2C=CC=C[C@H]21  10.8 ± 0.9
FC(F)/C=N\C1CC12C=CCC=C2  39.3 ± 0.9

O=NC1(F)CCCN1  0.0
C=CCC(N)(F)N=O  12.4 ± 0.6
N=C(CCCF)N=O  12.7 ± 2.1
CCC/N=C(\F)N=O  17.2 ± 0.6